Computed reactant, transition state and product (electronic energies, gas phase; ±0.4 kcal/mol)

[SiH3]C1=C2CN12 → C=C1N=C1[SiH3] (ring opening)

Reactant (Å):
Si 1.693 -0.511 0.779
C 0.107 0.145 0.058
C -0.712 1.258 0.047
C -1.789 0.494 -0.748
N -0.529 -0.127 -1.136
H 2.541 -1.008 -0.315
H 1.345 -1.616 1.688
H 2.351 0.572 1.523
H -2.397 -0.120 -0.098
H -2.345 0.988 -1.538

Transition state (Å), 15.3 kcal/mol above it:
Si 1.710 -0.523 0.802
C 0.201 0.044 -0.137
C -0.681 1.180 -0.171
C -1.918 0.670 -0.623
N -0.348 -0.299 -1.247
H 2.686 -1.095 -0.136
H 1.263 -1.545 1.763
H 2.254 0.651 1.498
H -2.266 -0.323 -0.365
H -2.636 1.315 -1.119

Product (Å), at -41.7 kcal/mol:
Si 1.835 -0.330 0.883
C 0.338 -0.284 -0.226
C -0.960 0.079 -0.632
C -2.161 0.628 -0.620
N -0.044 -0.732 -1.382
H 2.867 -1.146 0.229
H 1.422 -0.911 2.169
H 2.283 1.058 1.072
H -2.835 0.488 -1.451
H -2.479 1.222 0.222

Changing bonds at start, saddle and product (Å; atoms numbered as listed): C4–N5 1.46, 1.95, 2.63


CCCC(=O)SS → CCCC(=S)OS ([1,3] shift of a group)

Reactant (Å):
C 0.936 0.824 2.138
C 0.498 -0.068 0.987
C 0.197 0.743 -0.274
C -0.228 -0.180 -1.389
O 0.509 -0.901 -1.999
S -2.016 -0.133 -1.630
S -2.308 -1.490 -3.118
H 0.152 1.534 2.403
H 1.826 1.394 1.871
H 1.168 0.234 3.023
H -0.393 -0.633 1.268
H 1.277 -0.795 0.752
H -0.587 1.478 -0.074
H 1.090 1.274 -0.605
H -2.343 -2.586 -2.348

Transition state (Å), 47.2 kcal/mol above it:
C 1.180 0.677 2.050
C 0.552 -0.128 0.922
C -0.243 0.768 -0.016
C -0.888 0.022 -1.158
O -0.528 -1.145 -1.436
S -2.080 0.705 -2.117
S -1.807 -1.548 -3.147
H 0.416 1.182 2.644
H 1.853 1.439 1.659
H 1.752 0.036 2.717
H -0.106 -0.897 1.327
H 1.321 -0.649 0.352
H -1.018 1.312 0.525
H 0.408 1.526 -0.459
H -1.030 -2.607 -2.859

Product (Å), at 27.6 kcal/mol:
C 0.832 0.520 2.199
C 0.034 -0.117 1.072
C -0.023 0.789 -0.160
C -0.845 0.162 -1.246
O -0.111 -0.708 -1.942
S -2.426 0.415 -1.528
S -0.966 -1.550 -3.150
H 0.385 1.463 2.511
H 1.857 0.721 1.889
H 0.869 -0.136 3.067
H -0.986 -0.320 1.402
H 0.477 -1.075 0.793
H -0.474 1.743 0.103
H 0.986 0.966 -0.536
H 0.174 -2.179 -3.471

Bond lengths, start to saddle to product (Å; atoms in order): S6–S7 2.04, 2.49, 2.94; O5–S7 3.09, 2.17, 1.70